Computed reactant, transition state and product (gas phase, no zero-point energy; ±0.7 kcal/mol)

CN[C@@H]1OP(C)[C@]1(F)CF → CN/C=C(/F)CF.CP=O (retro-[2+2] cycloaddition)

Reactant (Å):
C -1.19 1.65 0.35
N -1.39 0.42 1.11
C -0.27 -0.43 1.33
O 0.99 0.26 1.51
P 1.89 -0.66 0.43
C 2.02 0.45 -1.02
C 0.19 -1.40 0.21
F 0.13 -2.71 0.68
C -0.53 -1.37 -1.11
F 0.22 -2.06 -2.05
H -1.09 1.45 -0.71
H -0.32 2.22 0.69
H -2.08 2.26 0.47
H -1.82 0.63 1.99
H -0.49 -1.04 2.21
H 1.10 1.01 -1.22
H 2.83 1.15 -0.83
H 2.28 -0.16 -1.88
H -1.49 -1.87 -1.01
H -0.67 -0.36 -1.47

Transition state (Å), 26.7 kcal/mol above it:
C -1.66 1.30 0.24
N -1.42 0.33 1.30
C -0.58 -0.66 1.28
O 1.26 0.57 1.68
P 1.88 -0.45 0.69
C 2.23 0.53 -0.84
C 0.16 -1.27 0.17
F 0.19 -2.64 0.44
C -0.33 -1.12 -1.25
F 0.55 -1.78 -2.09
H -2.05 0.80 -0.64
H -0.74 1.83 0.02
H -2.41 2.01 0.60
H -1.69 0.63 2.23
H -0.46 -1.19 2.21
H 1.44 1.24 -1.09
H 3.14 1.09 -0.63
H 2.42 -0.13 -1.69
H -1.31 -1.58 -1.39
H -0.35 -0.08 -1.55

Product (Å), at +9.7 kcal/mol:
C -1.50 1.26 0.19
N -1.40 0.31 1.28
C -0.85 -0.93 1.08
O 1.34 1.15 1.89
P 2.13 0.09 1.21
C 2.60 0.72 -0.43
C -0.59 -1.62 -0.05
F -0.04 -2.85 0.12
C -0.86 -1.33 -1.47
F 0.31 -0.98 -2.15
H -2.36 1.05 -0.44
H -0.60 1.27 -0.44
H -1.63 2.25 0.61
H -1.02 0.73 2.11
H -0.59 -1.45 2.00
H 2.08 1.65 -0.67
H 3.68 0.90 -0.42
H 2.40 -0.04 -1.19
H -1.24 -2.23 -1.95
H -1.57 -0.52 -1.60

Changing bonds at start, saddle and product (Å; atoms numbered as listed): C3–O4 1.45, 2.25, 3.13; P5–C7 1.87, 1.98, 3.46